Easiest reactions found, calculated (gas phase, no zero-point energy)

product, reaction energy, barrier (kJ/mol)

**SC1COC=NS1**
[S-]C1COC=N[SH+]1	152 ± 2	164 ± 2
C1O[C@H]2NS[C@@H]1S2	21 ± 2	187 ± 2
S=CCO/C=N\S	98 ± 2	189 ± 2
C1N=S2SC2CO1	116 ± 2	207 ± 9
[O-]/C=N\[S+]1CC1S	109 ± 2	223 ± 2
OCC1SC=NS1	-24 ± 2	243 ± 2
SSC1COC=N1	-38 ± 2	289 ± 2
CO/C=N\SC=S	61 ± 2	442 ± 3